Computed reactions and their energies (electronic energies, gas phase; reactants and products apart; closed-shell steps only)

From C[C@H]1C[C@@H](N)[C@]1(C)[Si@H](C)S
* C=C([C@H](N)CCC)[Si@H](C)S, energy change -13 ± 3 kJ/mol
* C[C@H]1C=C[C@]1(C)[Si@H](C)S.N, energy change 80 ± 3 kJ/mol  (loss of ammonia)
* C[C@@H](CC=N)[C@@H](C)[Si@H](C)S, energy change -23 ± 3 kJ/mol
* C[C@H]1C[C@@H](N)[C@@H](C)[Si@@]1(C)S, energy change -98 ± 3 kJ/mol

---

From C=CB(O)/C(C)=C(/C)S
* CC1=C(C)C(C)B(O)S1, energy change -159 ± 3 kJ/mol
* C=CB(O)C(C)C(C)=S, energy change -21 ± 3 kJ/mol  ([1,3] hydrogen shift)
* CC1=C(C)B([O-])C(C)[SH+]1, energy change 106 ± 3 kJ/mol
* C.C=CB(O)C(C)=C=S, energy change 57 ± 3 kJ/mol  (loss of methane)

---

From CN1CC2OCC=C1O2
* C=CC(=O)N(C)CC=O, energy change -193 ± 3 kJ/mol
* CN1C=CO/C1=C\CO, energy change -116 ± 3 kJ/mol
* C[NH+]1CC2OC[C-]=C1O2, energy change 228 ± 3 kJ/mol  (hydrogen shift)

---

From C=C=C(C=S)PCS
* C=C=C1PCSC1S, energy change -59 ± 2 kJ/mol
* C#C/C(=C\S)PCS, energy change 5 ± 2 kJ/mol  ([1,5] hydrogen shift)
* C=C1/C(=C/S)P1CS, energy change 13 ± 2 kJ/mol
* CC#CC=S.P=CS, energy change 108 ± 2 kJ/mol

---

From C[C@]1(N)OCCC[Si@H]1O
* C[C@H]1OCCC[Si@]1(N)O, energy change -114 ± 3 kJ/mol
* CC(=N)[SiH](O)CCCO, energy change 30 ± 3 kJ/mol
* C/C(N)=[Si](/O)CCCO, energy change 150 ± 3 kJ/mol
* CCCO[C@]1(C)[NH2+][Si@@H]1[O-], energy change 136 ± 3 kJ/mol
* C=CC[Si@@H](O)[C@@](C)(N)O, energy change 38 ± 3 kJ/mol

---

From CC(=O)C(C)O.PSC1=NCC1
* C/C(O)=C(/C)OC1(SP)CCN1, energy change 2 ± 4 kJ/mol  (addition)
* C[C@H](O)[C@](C)(O)N1CC=C1SP, energy change 4 ± 4 kJ/mol  (addition)
* C[C@H](O)[C@@](C)(O)[C@]1(SP)CC=N1, energy change -22 ± 4 kJ/mol  (addition)
* C[C@H](O)[C@](C)(O)[C@]1(SP)CC=N1, energy change -31 ± 4 kJ/mol  (addition)
* CC(=O)C(C)OCCC(=N)SP, energy change -86 ± 4 kJ/mol

---

From CC(=O)CC1(F)BSS1
* CC(=O)C1[BH2-]S[S+]=C1F, energy change 80 ± 3 kJ/mol
* C/C(O)=C\C1(F)BSS1, energy change 48 ± 3 kJ/mol  ([1,3] hydrogen shift)

---

From CC(C)(C=N)/N=C(\N)OO
* CC1(C)C(N)N1C(=N)OO, energy change 64 ± 3 kJ/mol
* C=N.CC(C)=NC(=N)OO, energy change 107 ± 3 kJ/mol
* CC(C)(C=N)N=C=N.OO, energy change 116 ± 3 kJ/mol
* C.C/C(C=N)=N\C(=N)OO, energy change 78 ± 3 kJ/mol  (loss of methane)
* C#N.CC(C)/N=C(\N)OO, energy change 48 ± 3 kJ/mol  (loss of hydrogen cyanide)

---

From CCP(C)SC(C)C
* C=CC.CCP(C)S, energy change 101 ± 2 kJ/mol  (loss of propene)

---

From C/C(=C\O)NC1(O)CC1
* C/C(CO)=[NH+]/C1([O-])CC1, energy change 89 ± 3 kJ/mol  ([1,5] hydrogen shift)
* CCC(=O)N/C(C)=C/O, energy change -152 ± 3 kJ/mol
* CC(=N)CO.O=C1CC1, energy change 79 ± 3 kJ/mol
* C/C(=C\O)N=C1CC1.O, energy change 105 ± 3 kJ/mol  (loss of water)
* C[C@H]1NC2(CC2)O[C@@H]1O, energy change -49 ± 3 kJ/mol
* C/C(=C\O)NC1=CC1.O, energy change 152 ± 3 kJ/mol  (loss of water)

---

From C[C@H]1NC(=S)[C@@]1(S)Br
* C[C@H]1[NH2+][C@]2([S-])S[C@]12Br, energy change 137 ± 2 kJ/mol
* CC1NC(SBr)=C1S, energy change 79 ± 2 kJ/mol  ([1,3] shift of a group)
* C/C=[NH+]\C([S-])=C(/S)Br, energy change 111 ± 2 kJ/mol  (ring opening)
* C[C@H]1N=C(S)[C@@]1(S)Br, energy change 51 ± 2 kJ/mol  ([1,3] hydrogen shift)
* C/C=C(/S)Br.N=C=S, energy change 47 ± 2 kJ/mol  (retro-[2+2] cycloaddition)
* CCNC(=S)C(=S)Br, energy change -17 ± 2 kJ/mol

---

From C=C(C(=N)[S+]=O)/C(O)=C(\[O-])F
* C=C1C(=N)SOC1(O)C(=O)F, energy change -118 ± 9 kJ/mol  (ring closure (ring of 5))
* N=C1SOC/C1=C(\O)C(=O)F, energy change -109 ± 9 kJ/mol  (ring closure (ring of 5))